Calculated reaction energies (electronic energies, gas phase; reactants and products apart; closed-shell steps only; machine-learned potential, ±0.02 eV)

Start: C[C@H]1[C@H](C)C(=C=CO)[C@@H]1O

| product | reaction energy (eV) | kind |
|---|---|---|
| C[C@H](C#CCO)[C@H](C)C=O | -0.33 |  |
| CCC(C)C(=C=CO)C=O | -0.58 |  |

Start: CO.FC(F)(F)OCCCl

| product | reaction energy (eV) | kind |
|---|---|---|
| COCCOC(F)(F)F.Cl | 0.06 |  |
| CC(Cl)COC(F)(F)F.O | -0.77 |  |